Substituent effects on [R]CC(=S)OC (loss of formaldehyde), calculated (gas phase, electronic energies; products apart; closed-shell steps only; lowest routes found; machine-learned potential, ±2 kJ/mol)

R = vinyl: C=CCC(=S)OC → C=CCC=S.C=O

| R | barrier relative to R = H (kJ/mol) | reaction energy (kJ/mol) |
|---|---|---|
| fluoro | -17 | 115 |
| chloro | -16 | 114 |
| amino | -15 | 118 |
| ethynyl | -12 | 116 |
| cyano | -12 | 119 |
| acetoxy | -10 | 118 |
| 4-chlorophenyl | -9 | 121 |
| hydroxy | -9 | 117 |
| 4-(trifluoromethyl)phenyl | -8 | 121 |
| benzyl | -7 | 123 |
| 4-fluorophenyl | -5 | 121 |
| trifluoromethoxy | -2 | 114 |
| cyanomethyl | -2 | 123 |
| difluoromethyl | -1 | 122 |
| vinyl | -1 | 120 |
| ethyl | -1 | 121 |
| H | 0 | 120 |
| methoxy | 1 | 116 |
| hydroxymethyl | 1 | 122 |
| isopropenyl | 1 | 118 |
| methoxymethyl | 3 | 120 |
| 4-cyanophenyl | 3 | 122 |
| aminomethyl | 3 | 124 |
| allyl | 4 | 122 |
| dimethylphosphino | 4 | 117 |
| trifluoromethyl | 4 | 116 |
| tert-butyl | 5 | 119 |
| chloromethyl | 6 | 123 |
| 4-pyridyl | 7 | 121 |
| isopropyl | 8 | 122 |
| methylthio | 8 | 114 |
(R = H: 342 kJ/mol)